Loss of ethane, calculated reaction energy (gas phase, electronic energies; products apart; closed-shell steps only; from a machine-learned potential)

(reaction energy; kcal/mol)
- CC[B-]1(C(C)(O)Cl)[NH2+]O1 → CC.CC(O)(Cl)B1NO1: 24.5 ± 0.6
- CC[C@@](C)(O)C1=C[C@H]1C → CC.CC(=O)C1=CC1C: 11.7 ± 0.4
- CC[C@@]1(N)CC[C@@H](C)C1 → CC.CC1CCC(=N)C1: 14.6 ± 0.6
- CCC[C@@]1(C)N[C@@]1(C)CC → CC.CCCC1(C)N=C1C: 24.3 ± 0.7
- BCC(Cl)CC(=N)CC → BCC(Cl)CC#N.CC: 9.1 ± 0.6
- CCC(C)(N)CCN=N → CC.CC(=N)CCN=N: 15.1 ± 0.6
- CC[C@@H](N)[C@@](C)(O)N(C)OC → CC.CON(C)C(C)(O)C=N: 19.8 ± 0.8
- C=CC(=C)C(C)(C)CC → C=CC(=C)C(=C)C.CC: 19.4 ± 0.4
- C=CC(C)/C=C(/CC)NC → C=CC(C)C#CNC.CC: 40.8 ± 0.7